Computed reactions and their energies (electronic energies, gas phase; closed-shell steps only; from a machine-learned potential)

Start: CC1C=NC(Br)=C1
→ CC1=CC(Br)=NC1: ΔE = -7.7 ± 0.5 kcal/mol  ([1,5] hydrogen shift)
→ CC1=CN=C(Br)C1: ΔE = -5.0 ± 0.5 kcal/mol  ([1,5] hydrogen shift)
→ CC1C=CC(Br)=N1: ΔE = -6.1 ± 0.5 kcal/mol  ([1,5] shift of a group)
→ CC1C=CN=C1Br: ΔE = -3.0 ± 0.5 kcal/mol  ([1,5] shift of a group)

---

Start: CC(=O)C1N=N1
→ O=C1CN2NC12: ΔE = 20.7 ± 0.4 kcal/mol
→ CC([O-])=C=[N+]=N: ΔE = 14.6 ± 0.5 kcal/mol

---

Start: C/N=N/C(=O)C(=C=O)N=S
→ C/N=N/C(=O)C1=NSC1=O: ΔE = -11.5 ± 2.1 kcal/mol  (ring closure (ring of 4))